Computed reactions, easiest found (gas phase, no zero-point energy; reactants and products apart; closed-shell steps only; from a machine-learned potential)

reaction, barrier, reaction energy (kcal/mol)
NP(Br)C(=O)/C(Cl)=C\F >> NP1OC1(Br)/C(Cl)=C\F  47.1 ± 0.6  19.1 ± 0.6
NP(Br)C(=O)/C(Cl)=C\F >> NP(Br)C1=C(Cl)C(F)O1  54.1 ± 0.6  19.4 ± 0.6
NP(Br)C(=O)/C(Cl)=C\F >> NP(Br)/C(=C\F)C(=O)Cl  73.9 ± 0.6  -14.5 ± 0.6
NP(Br)C(=O)/C(Cl)=C\F >> Cl.NP(Br)C(=O)C#CF  94.0 ± 0.6  44.3 ± 0.6
CC#CC(C)OC(Cl)Cl >> CC=C=CC.O=C(Cl)Cl  43.2 ± 0.6  0.0 ± 0.6
CC#CC(C)OC(Cl)Cl >> CC#CC(C)Cl.O=CCl  50.0 ± 0.6  0.7 ± 0.6
CC#CC(C)OC(Cl)Cl >> C=CC#CC.OC(Cl)Cl  58.5 ± 0.6  14.2 ± 0.6
CC#CC(C)OC(Cl)Cl >> CC=C=C(C)OC(Cl)Cl  59.9 ± 0.7  0.6 ± 0.6
CON1N=C(C(C)=N)N1C >> C/N=C(/N=N/OC)C(C)=N  10.7 ± 0.7  -26.0 ± 0.7
CON1N=C(C(C)=N)N1C >> C=O.CC(=N)C1N=NN1C  40.0 ± 0.8  -14.0 ± 0.7
N#CS[C@@H]1O[C@H]2N[C@H]21 >> N=C=S.c1cocn1  40.9 ± 2.1  -43.8 ± 0.6
N#CS[C@@H]1O[C@H]2N[C@H]21 >> N#CS/C=C/NC=O  42.5 ± 0.6  -47.5 ± 0.6
N#CS[C@@H]1O[C@H]2N[C@H]21 >> S=C=N[C@@H]1O[C@H]2N[C@@H]12  49.6 ± 0.6  -5.1 ± 0.6
C=C1C(CO)=CC1N >> C=C=C(/C=C/N)CO  28.8 ± 0.6  -0.4 ± 0.6
C=C1C(CO)=CC1N >> C=C=C(/C=C\N)CO  46.5 ± 0.6  -2.2 ± 0.6
C=C1C(CO)=CC1N >> C=C(C=N)C(=C)CO  69.1 ± 2.1  -16.5 ± 0.6
C=C1C(CO)=CC1N >> NC1=C[C@@]2(CO)C[C@@H]12  72.5 ± 0.6  10.4 ± 0.6
C=C1C(CO)=CC1N >> C=C1[C@@H](N)C[C@@]12CO2  73.9 ± 0.6  9.2 ± 0.6
C=C1C(CO)=CC1N >> CC1=C(CO)C=C1N  83.5 ± 0.6  24.9 ± 0.6
C=C1C(CO)=CC1N >> C=C1[C@@H](CO)[C@@H]2N[C@H]12  85.9 ± 0.6  14.5 ± 0.6
CCn1nc(C)[nH]os1.OC(=C=S)CF >> CCN1N=C(C)NC(=S)C(O)(CF)S1=O  11.3 ± 1.1  -81.4 ± 1.1
CCn1nc(C)[nH]os1.OC(=C=S)CF >> Cc1nn(C(C)S/C=C(/O)CF)so[nH]1  30.4 ± 1.1  -27.3 ± 1.1
CC(C)C(C)(O)C#CF >> C#CF.CC(=O)C(C)C  72.5 ± 0.6  11.1 ± 0.6
CC(C)C(C)(O)C#CF >> CC(C)C1(C)O/C1=C/F  78.7 ± 0.7  -9.5 ± 0.6
CC(C)C(C)(O)C#CF >> C.CC(C)C(=O)C#CF  90.0 ± 0.6  8.6 ± 0.6
CC(C)C(C)(O)C#CF >> CC(=O)C#CF.CCC  91.3 ± 0.6  12.2 ± 0.6
C[C@@H](C#N)[C@](Br)(C=O)CF >> C/C(C#N)=C(\CF)C(O)Br  59.7 ± 0.8  4.6 ± 0.7
C[C@@H](C#N)[C@](Br)(C=O)CF >> CC=C=N.O=C/C(Br)=C\F  74.8 ± 0.7  51.1 ± 0.7
C[C@@H](C#N)[C@](Br)(C=O)CF >> CC=C=N.O=C=C(Br)CF  91.2 ± 0.7  53.6 ± 0.7
C=C=NC(=C)C(=N)O >> C=C=NC(=C)C(N)=O  35.2 ± 0.6  -11.9 ± 0.6
C=C=NC(=C)C(=N)O >> C=C1CC(C(=N)O)=N1  37.1 ± 0.6  -1.7 ± 0.6
C=C=NC(=C)C(=N)O >> C#C/N=C(\C)C(=N)O  56.1 ± 0.6  7.5 ± 0.6
C=C=NC(F)F.N[C@@H]1C[C@]1(O)Cl >> C/C(Cl)=N/C(F)F.NC1CC1=O  30.8 ± 0.8  -10.2 ± 0.8
C=C=NC(F)F.N[C@@H]1C[C@]1(O)Cl >> N[C@@H]1C[C@@]1(Cl)OC/C=N\C(F)F  64.9 ± 0.8  -18.4 ± 0.8
CCC(O)(CO)NC >> CCC(=O)CO.CN  34.2 ± 0.6  9.2 ± 0.6
CCC(O)(CO)NC >> CC/C(CO)=N\C.O  52.5 ± 0.6  9.1 ± 0.6
CCC(O)(CO)NC >> CC/C(CO)=N/C.O  54.4 ± 0.6  15.1 ± 0.6
CCC(O)(CO)NC >> CC.CNC(=O)CO  76.0 ± 0.6  -4.8 ± 0.6
N#COCCCl.OP1=CC=1 >> O/P=C/C1N=C1OCCCl  38.4 ± 0.7  -8.4 ± 0.7
N#COCCCl.OP1=CC=1 >> N=C(OCCCl)OP1=CC=1  40.5 ± 0.7  -24.4 ± 0.7
N#COCCCl.OP1=CC=1 >> O=C=N[C@@H]1[C@H](CCCl)P1O  57.8 ± 0.7  -58.8 ± 0.7